Computed reactions, easiest found (gas phase, electronic energies; reactants and products apart)

Reactions of B[B-]1(C=O)C(C)=[N+]1C

| product | barrier (kJ/mol) | reaction energy (kJ/mol) | kind |
|---|---|---|---|
| B[B-]1(C=[OH+])C(=C)N1C | 147 ± 2 | 131 ± 2 | [1,5] hydrogen shift |

Reactions of C=C1C/C1=N/C#COC

| product | barrier (kJ/mol) | reaction energy (kJ/mol) | kind |
|---|---|---|---|
| COC1=C=NC2=C(C1)C2 | 146 ± 3 | 56 ± 3 | ring closure (ring of 6) |
| C=C1N=C=C(OC)C1=C | 250 ± 3 | -92 ± 9 | [1,5] shift of a group |

Reactions of C=C(C)CC(N)(S)S

| product | barrier (kJ/mol) | reaction energy (kJ/mol) | kind |
|---|---|---|---|
| C=C(C)CC([NH3+])([S-])S | 122 ± 2 | 69 ± 2 | [1,3] hydrogen shift |
| C=C(C)CC(N)=S.S | 144 ± 2 | -7 ± 2 | loss of hydrogen sulfide |
| C=C(C)CC(=N)S.S | 157 ± 2 | 43 ± 2 | loss of hydrogen sulfide |
| CC1(C)CC(N)(S)S1 | 207 ± 9 | -38 ± 2 |  |

Reactions of COC1C=C1C(F)=S

| product | barrier (kJ/mol) | reaction energy (kJ/mol) | kind |
|---|---|---|---|
| C=O.FC(=S)C1=CC1 | 179 ± 2 | 56 ± 2 | loss of formaldehyde |
| C=O.FC(=S)C1C=C1 | 203 ± 2 | 47 ± 2 | loss of formaldehyde |
| COC1=CC/1=C(\F)S | 264 ± 3 | 53 ± 2 | [1,5] hydrogen shift |
| COSC(F)=C1C=C1 | 288 ± 3 | 101 ± 2 | [1,5] shift of a group |

Reactions of N#C[B-](O)(O)C1=CC(=O)OC1=O

| product | barrier (kJ/mol) | reaction energy (kJ/mol) | kind |
|---|---|---|---|
| N#CC1(B(O)O)C=C([O-])OC1=O | 103 ± 4 | 12 ± 4 | [1,2] shift of a group |

Reactions of C=CNCC#N.CN1OC1C=N

| product | barrier (kJ/mol) | reaction energy (kJ/mol) | kind |
|---|---|---|---|
| CN1O[C@@H]1[C@H](N)C/C=N/CC#N | 91 ± 4 | -110 ± 4 | addition |
| C=CNCC(=N)N/C=C1/ON1C | 204 ± 4 | -12 ± 4 | addition |
| C=CNCC(=N)/N=C/C1ON1C | 224 ± 4 | -37 ± 4 | addition |

Reactions of CC(C)N(C#N)C(C)CN

| product | barrier (kJ/mol) | reaction energy (kJ/mol) | kind |
|---|---|---|---|
| C=CCN.CC(C)N=C=N | 226 ± 3 | 111 ± 3 |  |
| C/C=C/N.CC(C)N=C=N | 227 ± 3 | 85 ± 3 |  |
| C=CC.CC(CN)N=C=N | 231 ± 3 | 105 ± 3 | loss of propene |
| CC(C)N1C(=N)NCC1C | 264 ± 3 | -68 ± 3 |  |
| C=C(C)N(C#N)C(C)C.N | 291 ± 3 | 42 ± 3 | loss of ammonia |
| C=CC.CC(CN)NC#N | 308 ± 3 | 78 ± 3 | loss of propene |

Reactions of O=C=C(S)C1(O)CC1

| product | barrier (kJ/mol) | reaction energy (kJ/mol) | kind |
|---|---|---|---|
| O=C1CCC(O)=C1S | 132 ± 3 | -187 ± 2 | [1,3] shift of a group |
| O=C1SC1C1(O)CC1 | 176 ± 2 | -13 ± 2 |  |
| CCC(=[OH+])C([S-])=C=O | 178 ± 2 | -64 ± 2 |  |
| O=CC(=S)C1(O)CC1 | 242 ± 9 | -18 ± 2 | [1,3] hydrogen shift |
| O=C1CC1.OC#CS | 264 ± 2 | 253 ± 2 |  |
| O=C1OC2(CC2)C1S | 285 ± 2 | -47 ± 2 |  |

Reactions of CC(=O)NC1C[O+]1[B-](F)(F)F

| product | barrier (kJ/mol) | reaction energy (kJ/mol) | kind |
|---|---|---|---|
| CC(=O)NC(F)COB(F)F | 53 ± 3 | -47 ± 3 |  |
| C/C(O)=N\C1C[O+]1[B-](F)(F)F | 187 ± 3 | 44 ± 3 | [1,3] hydrogen shift |
| C.O=C=NC1C[O+]1[B-](F)(F)F | 375 ± 3 | 86 ± 3 | loss of methane |

Reactions of C/C=C(/O)[SiH3].CC1=C(S)CC1

| product | barrier (kJ/mol) | reaction energy (kJ/mol) | kind |
|---|---|---|---|
| CC[C@@](O)([SiH3])[C@]1(C)CCC1=S | 87 ± 3 | -103 ± 3 | addition |
| C[C@@H]1CC[C@@]1(S)[C@@H](C)C(=O)[SiH3] | 119 ± 3 | -119 ± 3 | addition |

Reactions of CCc1cc(N)oc1F

| product | barrier (kJ/mol) | reaction energy (kJ/mol) | kind |
|---|---|---|---|
| CC/C(C=C=[NH2+])=C(/[O-])F | 124 ± 3 | 113 ± 3 | ring opening |
| CCC1=C(F)OC(=N)C1 | 320 ± 3 | 3 ± 3 | [1,3] hydrogen shift |
| CCC1=CC(=N)OC1F | 362 ± 3 | -37 ± 3 | [1,5] hydrogen shift |

Reactions of CC#CC(C)=O.[CH2-][S+](C)C

| product | barrier (kJ/mol) | reaction energy (kJ/mol) | kind |
|---|---|---|---|
| CC([O-])=C=C(C)C[S+](C)C | 49 ± 3 | -77 ± 3 | addition |
| C/[C-]=C(/C[S+](C)C)C(C)=O | 121 ± 3 | -35 ± 3 | addition |